Calculated reactions (gas phase, electronic energies; closed-shell steps only; machine-learned potential, ±0.7 kcal/mol)

C1C[O:3][CH:2]([NH2:1])C2=C1COC2>>C(C[OH:3])C1=C([CH:2]=[NH:1])COC1
broken N1-H4, C2-O3; formed O3-H4
barrier 57.5 kcal/mol

NC1C2=C(COC2)[CH2:3][CH2:2][O:1]1>>NC(C1=C([CH:3]=[CH2:2])COC1)[OH:1]
broken O1-C2, C3-H4; formed O1-H4
barrier 76.1 kcal/mol

C1CC2=[C:3](COC2)[CH:2]([NH2:1])O1>>C(CC1=[CH:3]COC1)O[CH:2]=[NH:1]
broken N1-H4, C2-C3; formed C3-H4
barrier 91.8 kcal/mol